Substituent effects on [R]CN=C=N with phosphaethene (addition), calculated (gas phase, electronic energies; relative to separate molecules; lowest routes found; ±2 kJ/mol)

R = cyano: C=P.N#CCN=C=N → CPN=C=NCC#N

| R | barrier (kJ/mol) | reaction energy (kJ/mol) |
|---|---|---|
| 4-chlorophenyl | 138 | -148 |
| 4-methoxyphenyl | 142 | -145 |
| amino | 142 | -140 |
| cyano | 143 | -146 |
| ethynyl | 146 | -144 |
| chloromethyl | 147 | -148 |
| fluoromethyl | 148 | -143 |
| silyl | 149 | -143 |
| hydroxymethyl | 154 | -143 |
| carboxy | 156 | -144 |